Isomers, calculated energies in kcal/mol (electronic energies, gas phase; best shapes found; ±0.6 kcal/mol)

| isomer | energy |
|---|---|
| O[C@@H]1CCO[Si@H](F)O1 | 0.0 |
| O=CCCO[SiH](O)F | 6.5 |
| O=C(O)CCO[SiH2]F | 27.6 |
| OC(O)=CCO[SiH2]F | 52.0 |

| isomer | energy |
|---|---|
| CCC(=C=C(F)F)C(=N)N | 0.0 |
| CCC(F)(C#CF)C(=N)N | 16.8 |
| CCC1(F)[C-]=C(F)[NH2+]C1=N | 45.8 |

| isomer | energy |
|---|---|
| CC(C)C(C)(C)OP1C=C1 | 0.0 |
| C=C=POC(C)(C)C(C)C | 0.1 |
| C#CPOC(C)(C)C(C)C | 5.9 |
| CC(C)C1(C)CCC#[PH]O1 | 30.5 |

| isomer | energy |
|---|---|
| C/N=C\C=C=O | 0.0 |
| C#C/C=[N+](/C)[O-] | 56.3 |
| CN1C=C=CO1 | 64.0 |